Loss of methane, calculated (gas phase, no zero-point energy; products apart; closed-shell steps only; machine-learned potential)

(barrier, reaction energy; kcal/mol)
CN/C(=N/C(C)F)OC>>C.CNC(=O)/N=C(/C)F  66.3 ± 0.6  -15.3 ± 0.6
C=CO/C(=N/C)OC>>C.C=COC(=O)N=C  69.8 ± 0.6  -3.4 ± 0.6
CC1=C(C)C(C)C[SiH2]C1>>C.CC1=CC[SiH2]C=C1C  75.4 ± 0.6  15.6 ± 0.6
CSC1=C(C)[SiH2]1>>C.C=C1[SiH2]C1=S  76.6 ± 0.5  33.0 ± 0.4
CC(N)(O)C1(C)CCC1>>C.CC1(C(N)=O)CCC1  76.9 ± 0.6  -4.7 ± 0.6
CC1=C(F)CCC1(C)CN>>C.CC1=C(CN)CC=C1F  79.0 ± 0.7  18.7 ± 0.7
C=C(C)[C@H](CC=N)[C@@H](C)N>>C.C=C(C)C(C=N)CC=N  85.8 ± 2.1  16.6 ± 0.7
C/N=C/N(C)C(C)N>>C.C/N=C/N(C)C=N  92.0 ± 2.1  8.5 ± 0.6
C[Si](C)(C)COCOC(F)(F)F>>C.C=[Si](C)COCOC(F)(F)F  94.7 ± 0.8  53.6 ± 0.8
COCCOC>>C.C1COCO1  101.1 ± 2.0  -4.5 ± 0.2